Isomers, calculated energies in kcal/mol (electronic energies, gas phase; best shapes found)

| isomer | energy |
|---|---|
| N#C/C=C\CBr | 0.0 |
| N=C1C=CC1Br | 24.1 ± 0.4 |
| N=C=C/C=C/Br | 24.9 ± 0.4 |
| NC1=CC=C1Br | 60.9 ± 0.4 |

---

| isomer | energy |
|---|---|
| NCNC=S | 0.0 |
| C1NCSN1 | 12.2 ± 0.4 |
| C=NSCN | 19.4 ± 0.4 |
| C=NCNS | 27.6 ± 0.4 |
| C=NC[NH2+][S-] | 39.4 ± 0.4 |

---

| isomer | energy |
|---|---|
| C/N=C/CC(C)(C)C1(C)CS1 | 0.0 |
| C/N=C/CC(C)(C)/C(C)=C/S | 4.7 ± 0.8 |
| C/N=C/CC(C)(C)/C(C)=C\S | 6.5 ± 0.8 |
| C=C(CS)C(C)(C)C/C=N/C | 6.8 ± 0.8 |
| [CH2-]/[S+]=C(\C)C(C)(C)C/C=N/C | 38.0 ± 0.8 |

---

| isomer | energy |
|---|---|
| CNC#CN(C)CBr | 0.0 |
| C/N=C\[C]N(C)CBr | 9.8 ± 0.6 |
| C=[NH+]/[C-]=C/N(C)CBr | 20.8 ± 0.6 |
| CN/C=[C-]/[N+](C)=C\Br | 27.3 ± 0.6 |